Calculated reactions, lowest barriers found (gas phase, no zero-point energy; relative to separate molecules; products apart, ions in contact; machine-learned potential)

reactant: O=Cc1nonc1Cl
product: N#CC=O.[O-][N+]#CCl
reaction energy: 39.8 ± 0.6 kcal/mol
barrier: 52.9 ± 0.6 kcal/mol

reactant: O=Cc1nonc1Cl
product: O=CN=C=C(Cl)N=O
reaction energy: 27.1 ± 0.6 kcal/mol
barrier: 65.2 ± 0.6 kcal/mol

reactant: O=Cc1nonc1Cl
product: N=C=C(Cl)N=O.[C-]#[O+]
reaction energy: 32.9 ± 0.6 kcal/mol
barrier: 70.7 ± 0.6 kcal/mol

reactant: COC(C)(S)OC
product: CO.COC(C)=S
reaction energy: 4.3 ± 0.5 kcal/mol
barrier: 36.0 ± 0.5 kcal/mol

reactant: COC(C)(S)OC
product: C=C(OC)OC.S
reaction energy: 20.5 ± 0.5 kcal/mol
barrier: 40.5 ± 0.5 kcal/mol

reactant: COC(C)(S)OC
product: C=C(S)OC.CO
reaction energy: 22.1 ± 0.5 kcal/mol
barrier: 66.8 ± 0.5 kcal/mol

reactant: C=C(C)CS.O[C@@H]1NC[C@@H]1P
product: CC(C)(CS)O[C@@H]1NC[C@@H]1P
reaction energy: -14.0 ± 0.8 kcal/mol
barrier: 52.9 ± 0.8 kcal/mol

reactant: COOC(=O)C(N)CCN
product: C[O-].NCCC=[NH2+].O=C=O
reaction energy: 15.1 ± 2.1 kcal/mol
barrier: 27.1 ± 2.1 kcal/mol

reactant: COOC(=O)C(N)CCN
product: COO[C@@]1(O)NCC[C@@H]1N
reaction energy: -0.1 ± 0.7 kcal/mol
barrier: 34.8 ± 0.7 kcal/mol

reactant: COOC(=O)C(N)CCN
product: C=O.NCCC(N)C(=O)O
reaction energy: -49.3 ± 0.7 kcal/mol
barrier: 36.1 ± 0.7 kcal/mol

reactant: COOC(=O)C(N)CCN
product: COO[C@@]1(O)N[C@@H]1CCN
reaction energy: 30.2 ± 0.7 kcal/mol
barrier: 69.0 ± 0.7 kcal/mol